Calculated reactions (gas phase, no zero-point energy; from a machine-learned potential, ±2 kJ/mol)

CC1=CC(N)=C[CH2:1][S:2]1>>CC(/C=C(/N)C=[CH2:1])=[S:2]
broken C1–S2
barrier 108 kJ/mol, reaction energy 66 kJ/mol

C[C:1]1=CC(N)=C[CH2:2]S1>>C[CH:1]1C=C(N)C=[CH:2]S1
broken C2–H3; formed C1–H3
barrier 218 kJ/mol, reaction energy 5 kJ/mol

NC1=[CH:2]CSC([CH3:1])=C1>>NC1=CC(=[CH2:1])SC[CH2:2]1
broken C1–H3; formed C2–H3
barrier 299 kJ/mol, reaction energy 1 kJ/mol

C[C:1]1=CC(N)=[CH:2][CH2:3]S1>>C[C@:1]12C=C(N)[CH2:2][C@H:3]1S2
broken C3–H4; formed C1–C3, C2–H4
barrier 299 kJ/mol, reaction energy 8 kJ/mol

CC1=CC([NH2:1])=[CH:2]CS1>>CC1=CC([NH3+:1])=[C-:2]CS1
broken C2–H3; formed N1–H3
barrier 301 kJ/mol, reaction energy 275 kJ/mol